Isomers, calculated energies in kcal/mol (electronic energies, gas phase; best shapes found; from a machine-learned potential, ±0.7 kcal/mol)

isomer,energy
CC1CCSN1C=C=C=O,0.0
CCCCSN=C=C=C=O,8.5
CCCCSC1=NC1=C=O,36.0